Calculated reactions, lowest barriers found (gas phase, electronic energies; products apart; closed-shell steps only; from a machine-learned potential)

product, reaction energy, barrier (kcal/mol)

**C[C@H]1C(=N)[Si@@H]1F**
C/C=C1\N[SiH]1F	-19.6 ± 0.4	27.4 ± 0.5  ([1,3] shift of a group)
CC[SiH](F)C#N	-57.8 ± 0.4	48.3 ± 0.4
C/C=[Si](/F)C=N	-1.4 ± 0.4	49.8 ± 0.4


**CC/C=C(/C)C1=NNC(C)C1**
CC/C=C(/C)[C-]1CC(C)N=[NH+]1	21.8 ± 0.8	65.1 ± 0.8  ([1,2] hydrogen shift)
C.CC/C=C(/C)C1=NN=CC1	16.4 ± 0.8	85.5 ± 2.1  (loss of methane)
C/C=C\C(C)=C=NNC(C)C	33.8 ± 0.8	86.3 ± 0.8
CC/C=C(/C)[C@H]1C[C@@H](C)N=N1	6.6 ± 0.8	114.9 ± 2.1  ([1,3] hydrogen shift)


**C[C@H]1CC(C)(C)C[C@H]1S**
CC1C=CC(C)(C)C1.S	18.3 ± 0.6	65.0 ± 0.7  (loss of hydrogen sulfide)
CCCC(C)(C)CC=S	15.2 ± 0.6	70.6 ± 0.7
CC(C=S)CC(C)(C)C	14.8 ± 0.6	76.0 ± 0.6